Easiest reactions found, calculated (gas phase, no zero-point energy; relative to separate molecules; products apart, ions in contact; closed-shell steps only; from a machine-learned potential)

Reactant: C/C=C(/CC)C(=O)C#CCC
Product: C=C/C(CC)=C(\O)C#CCC
Reaction energy: 4.8 ± 0.4 kcal/mol
Barrier: 33.2 ± 0.5 kcal/mol

Reactant: C/C=C(/CC)C(=O)C#CCC
Product: C=CC1(CC)C(=O)/C1=C\CC
Reaction energy: 19.0 ± 0.4 kcal/mol
Barrier: 52.9 ± 0.5 kcal/mol

Reactant: C[C@H]1S[Si@H]2C[C@@H]1CCS2
Product: C=C[C@H]1CCS[Si@@H](S)C1
Reaction energy: 16.8 ± 0.6 kcal/mol
Barrier: 62.9 ± 0.7 kcal/mol

Reactant: C[C@H]1S[Si@H]2C[C@@H]1CCS2
Product: C=C[C@H]1C[Si@@H](S)S[C@@H]1C
Reaction energy: 14.2 ± 0.6 kcal/mol
Barrier: 73.8 ± 0.6 kcal/mol

Reactant: C[C@H]1S[Si@H]2C[C@@H]1CCS2
Product: C[C@H]1S[SiH2]C[C@@H]1CC=S
Reaction energy: 40.7 ± 0.6 kcal/mol
Barrier: 77.7 ± 0.6 kcal/mol

Reactant: C[C@H]1S[Si@H]2C[C@@H]1CCS2
Product: C[C@H]1S[SiH]=C[C@@H]1CCS
Reaction energy: 64.5 ± 0.6 kcal/mol
Barrier: 79.2 ± 0.7 kcal/mol

Reactant: C[C@H]1S[Si@H]2C[C@@H]1CCS2
Product: CC(=S)C1CCS[SiH2]C1
Reaction energy: 36.9 ± 0.6 kcal/mol
Barrier: 79.8 ± 0.6 kcal/mol

Reactant: C[C@H]1S[Si@H]2C[C@@H]1CCS2
Product: C=CS[SiH]1CCCCS1
Reaction energy: 19.4 ± 0.6 kcal/mol
Barrier: 113.4 ± 0.7 kcal/mol

Reactant: OCC(O)(O)C(O)CBr
Product: O.O=C(CO)C(O)CBr
Reaction energy: 10.2 ± 0.6 kcal/mol
Barrier: 44.7 ± 0.6 kcal/mol

Reactant: OCC(O)(O)C(O)CBr
Product: Br.O=CCC(O)(O)CO
Reaction energy: 9.4 ± 0.7 kcal/mol
Barrier: 64.4 ± 0.6 kcal/mol

Reactant: OCC(O)(O)C(O)CBr
Product: Br.CC(=O)C(O)(O)CO
Reaction energy: 6.3 ± 0.7 kcal/mol
Barrier: 64.8 ± 0.7 kcal/mol

Reactant: OCC(O)(O)C(O)CBr
Product: O.OCC(O)(O)/C=C/Br
Reaction energy: 19.2 ± 0.6 kcal/mol
Barrier: 72.0 ± 0.6 kcal/mol

Reactant: OCC(O)(O)C(O)CBr
Product: O.O/C=C(\O)C(O)CBr
Reaction energy: 16.4 ± 0.6 kcal/mol
Barrier: 72.3 ± 0.6 kcal/mol

Reactant: OCC(O)(O)C(O)CBr
Product: O.O=C(O)CC(O)CBr
Reaction energy: -13.4 ± 0.6 kcal/mol
Barrier: 76.0 ± 0.6 kcal/mol

Reactant: OCC(O)(O)C(O)CBr
Product: CBr.O=CC(O)(O)CO
Reaction energy: 21.0 ± 0.6 kcal/mol
Barrier: 94.9 ± 0.6 kcal/mol

Reactant: CC[C@H](NN)[C@@H](Cl)OC
Product: CC/C(=C/OC)N[NH3+].[Cl-]
Reaction energy: 48.0 ± 0.6 kcal/mol
Barrier: 66.3 ± 0.6 kcal/mol

Reactant: CC[C@H](NN)[C@@H](Cl)OC
Product: CCC(=N)C(Cl)OC.N
Reaction energy: -13.6 ± 0.6 kcal/mol
Barrier: 71.4 ± 0.7 kcal/mol

Reactant: C=C(C)/C(S)=C(/NO)OC
Product: C=C(C)C(=S)C(=N)OC.O
Reaction energy: -38.8 ± 0.7 kcal/mol
Barrier: 27.7 ± 0.7 kcal/mol

Reactant: C=C(C)/C(S)=C(/NO)OC
Product: COC1(NO)SC1=C(C)C
Reaction energy: 0.3 ± 0.7 kcal/mol
Barrier: 35.9 ± 0.8 kcal/mol

Reactant: C=C(C)/C(S)=C(/NO)OC
Product: C=C(C)C(S)=C=NO.CO
Reaction energy: 21.6 ± 0.7 kcal/mol
Barrier: 57.6 ± 0.7 kcal/mol

Reactant: C=C/C=N\C(=C)CC
Product: CCC1=NC=CCC1
Reaction energy: -21.9 ± 0.6 kcal/mol
Barrier: 29.2 ± 0.6 kcal/mol

Reactant: N/C(O)=C\SP.O=C(CO)CBr
Product: NC(=O)CSP.O/C=C(\O)CBr
Reaction energy: -13.2 ± 0.8 kcal/mol
Barrier: 18.6 ± 0.8 kcal/mol

Reactant: N/C(O)=C\SP.O=C(CO)CBr
Product: N/C(=C\SP)OC(O)(CO)CBr
Reaction energy: -6.2 ± 0.8 kcal/mol
Barrier: 33.5 ± 0.8 kcal/mol

Reactant: N/C(O)=C\SP.O=C(CO)CBr
Product: NC(=O)[C@H](O[C@@H](CO)CBr)SP
Reaction energy: -21.8 ± 0.8 kcal/mol
Barrier: 44.2 ± 0.9 kcal/mol

Reactant: C=CCCOC.CO/C(N)=C\N
Product: COC/C=C/C[C@H](N)[C@H](N)OC
Reaction energy: -22.4 ± 0.8 kcal/mol
Barrier: 40.6 ± 0.9 kcal/mol

Reactant: C=CCCOC.CO/C(N)=C\N
Product: COCCCCN/C=C(/N)OC
Reaction energy: -17.7 ± 0.8 kcal/mol
Barrier: 60.3 ± 0.8 kcal/mol

Reactant: C=CCCOC.CO/C(N)=C\N
Product: C=C[C@H](COC)[C@@](N)([CH-][NH3+])OC
Reaction energy: 34.5 ± 0.9 kcal/mol
Barrier: 64.9 ± 0.8 kcal/mol

Reactant: N=C(N)C=O
Product: N[C]NC=O
Reaction energy: 17.4 ± 0.3 kcal/mol
Barrier: 52.2 ± 0.4 kcal/mol

Reactant: N=C(N)C=O
Product: N=C1NC1O
Reaction energy: 39.2 ± 0.4 kcal/mol
Barrier: 52.4 ± 0.4 kcal/mol

Reactant: N=C(N)C=O
Product: N[C]N.[C-]#[O+]
Reaction energy: 27.4 ± 0.3 kcal/mol
Barrier: 57.6 ± 0.4 kcal/mol

Reactant: N=C(N)C=O
Product: N.N#CC=O
Reaction energy: 20.4 ± 0.3 kcal/mol
Barrier: 65.2 ± 0.3 kcal/mol

Reactant: N=C(N)C=O
Product: N#CN.[C-]#[O+].[H][H]
Reaction energy: 31.0 ± 0.4 kcal/mol
Barrier: 74.4 ± 0.5 kcal/mol

Reactant: CCOP(F)CC
Product: C=C.CCP(O)F
Reaction energy: 16.7 ± 0.5 kcal/mol
Barrier: 66.3 ± 0.5 kcal/mol

Reactant: CCOP(F)CC
Product: C/C=P/OCC.F
Reaction energy: 45.2 ± 0.5 kcal/mol
Barrier: 66.9 ± 0.5 kcal/mol

Reactant: CCOP(F)CC
Product: CC=O.CCPF
Reaction energy: 35.3 ± 0.5 kcal/mol
Barrier: 69.2 ± 0.5 kcal/mol

Reactant: C1=CCNSC=1.CC(=N)N
Product: CC(N)(N)C1C#CCNS1
Reaction energy: 9.4 ± 0.8 kcal/mol
Barrier: 42.6 ± 0.7 kcal/mol

Reactant: C#COC(=O)[C@H]1O[C@@]1(S)ON
Product: C#COC(=O)C(O)C(=S)ON
Reaction energy: -23.8 ± 0.8 kcal/mol
Barrier: 29.9 ± 0.8 kcal/mol

Reactant: C#COC(=O)[C@H]1O[C@@]1(S)ON
Product: C#COC(=O)COC(=S)ON
Reaction energy: -22.0 ± 0.8 kcal/mol
Barrier: 33.9 ± 0.8 kcal/mol

Reactant: C#COC(=O)[C@H]1O[C@@]1(S)ON
Product: C=C=O.NOC1(S)OC1=C=O
Reaction energy: 19.8 ± 0.8 kcal/mol
Barrier: 54.1 ± 0.8 kcal/mol

Reactant: C#COC(=O)[C@H]1O[C@@]1(S)ON
Product: C#CO/C(O)=C1\OC1(S)ON
Reaction energy: 36.8 ± 0.8 kcal/mol
Barrier: 78.0 ± 0.8 kcal/mol